Lowest calculated barriers found (gas phase, no zero-point energy; relative to separate molecules; products apart, ions in contact; closed-shell steps only)

From C[Si](C)(C)CCC(Cl)C1CC1

| product | barrier (kcal/mol) | reaction energy (kcal/mol) |
|---|---|---|
| C[Si](C)(C)CC[C@H]1CC[C@@H]1Cl | 57.6 ± 0.8 | -3.0 ± 0.8 |
| C=C(C)C(Cl)CC[Si](C)(C)C | 73.5 ± 2.2 | -7.5 ± 0.8 |
| C=[Si](C)C.CCC(Cl)C1CC1 | 94.7 ± 0.8 | 51.8 ± 0.8 |

---

From CC1NNCCC1=S

| product | barrier (kcal/mol) | reaction energy (kcal/mol) |
|---|---|---|
| C/C=C(\S)CCN=N | 35.2 ± 0.6 | 11.0 ± 0.6 |
| CC1=C([S-])CC[NH2+]N1 | 54.5 ± 0.6 | 38.5 ± 0.6 |
| CC1N[NH2+]CC=C1[S-] | 59.7 ± 0.6 | 35.9 ± 0.6 |
| C[C@H]1NN2CC[C@]12S | 61.2 ± 0.6 | 29.5 ± 0.6 |
| C/C=N/NCCC=S | 66.1 ± 2.1 | 12.3 ± 0.6 |

---

From CC(P)P(C)O.CN=C=C=CP

| product | barrier (kcal/mol) | reaction energy (kcal/mol) |
|---|---|---|
| C/N=C(/C=C\P)OP(C)C(C)P | 18.5 ± 0.9 | -43.1 ± 0.8 |
| CN[C]/C(=C\P)CP(O)C(C)P | 50.1 ± 0.8 | -11.7 ± 0.8 |
| CN=C=C(CP)OP(C)C(C)P | 55.5 ± 0.9 | -21.1 ± 0.8 |

---

From C=C(CC[O-])c1ccc(N)cc1

| product | barrier (kcal/mol) | reaction energy (kcal/mol) |
|---|---|---|
| [CH-]=C(CCO)c1ccc(N)cc1 | 16.5 ± 0.8 | 13.9 ± 0.8 |
| C=C.C=C([O-])c1ccc(N)cc1 | 41.7 ± 0.9 | -4.7 ± 0.8 |
| C=C(C[CH-]O)c1ccc(N)cc1 | 61.1 ± 0.8 | 34.0 ± 0.8 |